[R]C1=CC(=O)OC1=O with hydrogen chloride (addition): computed barriers against R (gas phase, electronic energies; relative to separate molecules; lowest routes found; machine-learned potential)

R = acetoxy: CC(=O)OC1=CC(=O)OC1=O.Cl → CC(=O)OC1=CC(O)(Cl)OC1=O

barrier, kcal/mol
Cl.O=C1C=C(O)C(=O)O1 → O=C1OC(O)(Cl)C=C1O: 30.0 ± 0.6
Cl.O=C1C=C(c2ccc(C(F)(F)F)cc2)C(=O)O1 → O=C1OC(O)(Cl)C=C1c1ccc(C(F)(F)F)cc1: 26.0 ± 1.3
Cl.O=C1C=C(S)C(=O)O1 → O=C1OC(O)(Cl)C=C1S: 27.9 ± 0.6
CS(=O)C1=CC(=O)OC1=O.Cl → CS(=O)C1=CC(O)(Cl)OC1=O: 27.5 ± 0.8
Cl.O=C1C=CC(=O)O1 → O=C1C=CC(O)(Cl)O1: 25.5 ± 0.6
COC1=CC(=O)OC1=O.Cl → COC1=CC(O)(Cl)OC1=O: 30.1 ± 0.7
Cl.O=C1C=C(Br)C(=O)O1 → O=C1OC(O)(Cl)C=C1Br: 27.1 ± 0.6
CC1=CC(=O)OC1=O.Cl → CC1=CC(O)(Cl)OC1=O: 25.8 ± 0.6
Cl.O=C1C=C(B(O)O)C(=O)O1 → O=C1OC(O)(Cl)C=C1B(O)O: 25.9 ± 0.8
Cl.O=C1C=C(C2CO2)C(=O)O1 → O=C1O[C@](O)(Cl)C=C1[C@@H]1CO1: 27.0 ± 0.8
Cl.O=C1C=C(C2CCC2)C(=O)O1 → O=C1OC(O)(Cl)C=C1C1CCC1: 24.9 ± 0.8
Cl.O=C1C=C(C2CC2)C(=O)O1 → O=C1OC(O)(Cl)C=C1C1CC1: 25.2 ± 0.8
Cl.N#CC1=CC(=O)OC1=O → N#CC1=CC(O)(Cl)OC1=O: 26.1 ± 0.7
CC(=O)OC1=CC(=O)OC1=O.Cl → CC(=O)OC1=CC(O)(Cl)OC1=O: 27.8 ± 0.8
C#CC1=CC(=O)OC1=O.Cl → C#CC1=CC(O)(Cl)OC1=O: 25.9 ± 0.7
Cl.O=C1C=C(CCO)C(=O)O1 → O=C1OC(O)(Cl)C=C1CCO: 27.4 ± 0.8
Cl.O=C1C=C(F)C(=O)O1 → O=C1OC(O)(Cl)C=C1F: 29.0 ± 0.6